Easiest reactions found, calculated (gas phase, no zero-point energy; reactants and products apart; ±0.6 kcal/mol)

product, barrier, reaction energy (kcal/mol)

Reactions of C[C@H](CS)[C@](C)(O)F
CC(=O)C(C)CS.F	41	8  (loss of hydrogen fluoride)
C=C(O)C(C)CS.F	53	20  (loss of hydrogen fluoride)
C/C(O)=C(/C)CS.F	58	20  (loss of hydrogen fluoride)
C=C(C)C(C)(O)F.S	75	20  (loss of hydrogen sulfide)
C=C(F)C(C)CS.O	78	23  (loss of water)
C/C(F)=C(\C)CS.O	79	20  (loss of water)
C=S.CCC(C)(O)F	85	26
CC(=O)F.CCCS	86	6

* * *

Reactions of CC1NN=C1F.NC1=C(O)NN1
C[C@H]1NN[C@]1(F)[C@]1(O)NNC1=N	18	-39  (addition)
C[C@H]1NN[C@]1(F)NC1=C(O)NN1	47	-25  (addition)

* * *

Reactions of CC1=C(C(O)Cl)CCO1
CC1=C(C=O)CCO1.Cl	16	4  (loss of hydrogen chloride)
C=C1OCC/C1=C\O.Cl	25	20  (loss of hydrogen chloride)
C/C=C(\C(C)=O)C(O)Cl	67	-1

* * *

Reactions of C[C@H]1C[C@](O)(Cl)[C@@H]1O
C[C@H]1CC(=O)[C@@H]1O.Cl	29	12  (loss of hydrogen chloride)
C[C@H]1C=C(O)[C@@H]1O.Cl	39	25  (loss of hydrogen chloride)
CC(CO)CC(=O)Cl	76	-14
CC(C)C(O)C(=O)Cl	77	-16
CCCC(O)(Cl)C=O	81	-9
CC1CC(Cl)=C1O.O	85	18  (loss of water)